[4+2] cycloaddition, calculated reaction energy and barrier (gas phase, electronic energies; relative to separate molecules; ±0.04 eV)

(reaction energy, barrier; eV)
- C#COC=S.O=C=CC1=NNN1 → O=C1C=C2NNN2C=C1OC=S: -2.91, 1.03
- CC=C=C=CCl.F/C=C/C(=S)S → C[C@H]1C#C[C@H](Cl)[C@@H](F)[C@@H]1C(=S)S: -0.54, 1.08
- CC=C=C=CCl.F/C=C/C(=S)S → C[C@H]1C#C[C@@H](Cl)[C@H](C(=S)S)[C@H]1F: -0.43, 1.09
- C=C1NC1SC.C=CC(O)=C=N → CS[C@H]1N[C@]12CC=C(O)C(=N)C2: -3.39, 1.09
- CC=C=C=CCl.F/C=C/C(=S)S → C[C@H]1C#C[C@H](Cl)[C@@H](C(=S)S)[C@@H]1F: -0.49, 1.14
- C#C/C(N)=C/C.C=C(Cl)OO → C[C@H]1C[C@](Cl)(OO)C=C=C1N: -1.26, 1.14